Computed reactant, transition state and product (electronic energies, gas phase; ±0.5 kcal/mol)

O/C(F)=C/P → F.O=C=CP (loss of hydrogen fluoride)

9
reactant, positions in Å
O 1.015 1.669 0.782
C 0.446 0.669 0.099
F 0.862 0.642 -1.170
C -0.427 -0.205 0.585
P -1.220 -1.536 -0.357
H 1.594 2.154 0.188
H -0.689 -0.079 1.624
H -1.400 -0.848 -1.576
H -0.062 -2.204 -0.817

9
transition state, 48 kcal/mol above the reactant
O 1.047 1.739 0.766
C 0.365 0.740 0.467
F 0.934 0.811 -1.153
C -0.479 -0.231 0.726
P -1.144 -1.479 -0.414
H 1.352 1.645 -0.419
H -0.810 -0.233 1.757
H -1.221 -0.665 -1.561
H 0.076 -2.068 -0.811

9
product, 0 kcal/mol relative to the reactant
O 1.199 0.850 -0.024
C 0.287 0.349 0.500
F 1.840 2.718 -2.035
C -0.723 -0.274 1.047
P -1.342 -1.820 0.303
H 1.661 2.111 -1.364
H -1.171 0.129 1.939
H -1.529 -1.375 -1.024
H -0.103 -2.432 0.017

Changing bonds at start, saddle and product (Å; atoms numbered as listed): O1–H6 0.96, 1.23, 1.90; C2–F3 1.33, 1.72, 3.80; F3–H6 2.16, 1.19, 0.92